Easiest reactions found, calculated (electronic energies, gas phase; products apart; from a machine-learned potential)

CCC1CO/C1=C\N

| product | barrier (kcal/mol) | reaction energy (kcal/mol) | kind |
|---|---|---|---|
| CC[C@H]1C[C@@H](N)C1=O | 46.4 ± 2.1 | -18.3 ± 0.6 | [1,3] shift of a group |
| CC[C@H]1CC(=O)[C@H]1N | 52.8 ± 0.6 | -16.6 ± 0.6 |  |
| C=C.NCC1=CCO1 | 68.5 ± 0.6 | +35.1 ± 0.6 | loss of ethylene |
| C=O.CCC=C=CN | 71.9 ± 0.6 | +26.5 ± 0.6 | retro-[2+2] cycloaddition |
| CC[C@H]1C[C@]1(O)C=N | 73.7 ± 0.6 | -8.1 ± 0.6 |  |
| CCC(=C=CN)CO | 94.4 ± 0.6 | +5.7 ± 0.6 |  |